Ring opening: 7 computed examples (gas phase, electronic energies; from a machine-learned potential)

(reaction energy; kcal/mol)
CCC1(F)PO/C1=N\C | CCC(F)(C#[N+]C)P[O-] | 31.0 ± 0.6
S=C=C=C=C1N2CP12 | [S-]C#CC#C[N+]1=PC1 | 6.6 ± 2.1
NC#CC(=O)C1=CN/C1=N\O | N=CC(=C=NO)C(=O)C#CN | -1.8 ± 0.8
C=N[C@@]1(S)CN2S[C@]21C | C=NC1(S)C[N+]([S-])=C1C | -9.1 ± 0.6
CO[C@@H]1[C@@H](O)N1C | CO/C=[N+](/C)[CH-]O | 24.6 ± 0.5
CC1=C2PC12 | CC1=CC1=P | -22.2 ± 0.3
NC1=C(CC=O)SC1 | C=C(N)C(=S)CC=O | -4.5 ± 0.6